Calculated reactions, lowest barriers found (electronic energies, gas phase; products apart; closed-shell steps only; machine-learned potential, ±2 kJ/mol)

{
  "reactant": "CC(C)C(C)(O)C#N",
  "reactions_kj_mol": [
    {
      "product": "C=C(C#N)C(C)C.O",
      "barrier": 294,
      "reaction_energy": 49,
      "type": "loss of water"
    },
    {
      "product": "CC(C)=C(C)C#N.O",
      "barrier": 308,
      "reaction_energy": 31,
      "type": "loss of water"
    },
    {
      "product": "C=CC.CC(O)=C=N",
      "barrier": 311,
      "reaction_energy": 237,
      "type": "loss of propene"
    },
    {
      "product": "CC(=O)C#N.CCC",
      "barrier": 390,
      "reaction_energy": 73
    }
  ]
}